Loss of propene: 10 computed examples (gas phase, no zero-point energy; products apart; closed-shell steps only; from a machine-learned potential)

barrier, reaction energy in kcal/mol
- C/C(O)=C(\F)C(C)C(C)C → C/C=C(/F)C(C)O.C=CC: 65.4 ± 0.7, 26.3 ± 0.7
- C=CC(C)(C#CC)CCC → C=CC.C=CC(C)=C=CC: 58.6 ± 0.4, 19.9 ± 0.4
- CC(Cl)CSS → C=CC.SSCl: 63.0 ± 0.5, 28.4 ± 0.4
- C=NC(O)(CN)CCC → C/N=C(\O)CN.C=CC: 54.6 ± 0.6, 20.4 ± 0.6
- C/C(O)=C(\F)C(C)C(C)C → C/C=C(\F)C(C)O.C=CC: 62.4 ± 0.7, 24.6 ± 0.7
- C/C(N=S)=N/CC(C)C → C=CC.C=NC(C)N=S: 58.3 ± 2.1, 31.5 ± 2.1
- CCCSC(=N)C(C)C → C=CC.CC(C)C(N)=S: 47.3 ± 0.6, 14.0 ± 0.6
- C=CCCCCOCC → C=CC.C=CCOCC: 60.6 ± 0.4, 24.3 ± 0.4
- C=C(C)C1(S)CC1(C)C → C=CC.CC1(C)CC1=S: 86.2 ± 0.6, 32.8 ± 0.6
- C=CC(F)(C(=O)F)C(C)C → C/C=C(\F)C(=O)F.C=CC: 57.2 ± 0.7, 22.5 ± 0.7